Easiest reactions found, calculated (gas phase, no zero-point energy; relative to the pair in contact; products in contact)

product, barrier, reaction energy (eV)

FC(F)C1CO1.[Br-]
[O-]C(CBr)C(F)F	0.73 ± 0.02	0.59 ± 0.02
[O-]CC(Br)C(F)F	1.02 ± 0.02	0.75 ± 0.02
Br.[O-]CC=C(F)F	2.29 ± 0.02	2.09 ± 0.02
CC(=O)C(F)F.[Br-]	2.58 ± 0.09	-1.32 ± 0.02

CC(=O)[O-].FC1CO1
CC(=O)OCC([O-])F	0.51 ± 0.02	-0.52 ± 0.02
CC(=O)OC(F)C[O-]	1.12 ± 0.02	0.37 ± 0.02
CC(=O)OC1CO1.[F-]	1.85 ± 0.02	0.75 ± 0.02